Computed activation energies (gas phase, electronic energies; relative to separate molecules; ±0.8 kcal/mol)

O=C1C=C(S)[C:1](=O)[NH:2]1.[ClH:3] → O=C1C=C(S)[C:1]([O-])([Cl:3])[NH2+:2]1 (addition): broken Cl3–H4; formed C1–Cl3, N2–H4; barrier 30.3 kcal/mol

O=C1NC(=O)[C:2](S)=[CH:1]1.[ClH:3] → O=C1NC(=O)[C:2](S)([Cl:3])[CH2:1]1 (addition): broken Cl3–H4; formed C1–H4, C2–Cl3; barrier 36.6 kcal/mol

O=C1NC(=O)[C:2](S)=[CH:1]1.[ClH:3] → O=C1NC(=O)[C@H:2](S)[C@H:1]1[Cl:3] (addition): broken Cl3–H4; formed C1–Cl3, C2–H4; barrier 53.9 kcal/mol


O=C1N[C:1](=[O:2])C=C1C(F)(F)F.[ClH:3] → O=C1N[C:1]([OH:2])([Cl:3])C=C1C(F)(F)F (addition): broken Cl3–H4; formed C1–Cl3, O2–H4; barrier 21.0 kcal/mol

O=C1C=C(C(F)(F)F)[C:2](=[O:1])N1.[ClH:3] → O=C1C=C(C(F)(F)F)[C:2]([OH:1])([Cl:3])N1 (addition): broken Cl3–H4; formed O1–H4, C2–Cl3; barrier 26.8 kcal/mol

O=C1NC(=O)[C:2](C(F)(F)F)=[CH:1]1.[ClH:3] → O=C1NC(=O)[C@@H:2](C(F)(F)F)[C@@H:1]1[Cl:3] (addition): broken Cl3–H4; formed C1–Cl3, C2–H4; barrier 48.4 kcal/mol

O=C1N[C:1](=O)[CH:2]=C1C(F)(F)F.[ClH:3] → O=C(N[C:1](=O)[Cl:3])C(C(F)(F)F)=[CH2:2] (two become one): broken C1–C2, Cl3–H4; formed C1–Cl3, C2–H4; barrier 68.7 kcal/mol

O=C1N[C:1](=[O:2])[CH:3]=C1C(F)(F)F.[ClH:4] → O=C(N[C:1][OH:2])/C(C(F)(F)F)=[CH:3]\[Cl:4] (two become one): broken C1–C3, Cl4–H5; formed O2–H5, C3–Cl4; barrier 69.5 kcal/mol


O=C1NC(=O)[CH:1]=C1C(O)=[O:2].[ClH:3] → O=C1NC(=O)[CH:1]([Cl:3])C1=C(O)[OH:2] (addition): broken Cl3–H4; formed C1–Cl3, O2–H4; barrier 18.7 kcal/mol

O=C1C=C(C(=O)O)[C:2](=[O:1])N1.[ClH:3] → O=C1C=C(C(=O)O)[C:2]([OH:1])([Cl:3])N1 (addition): broken Cl3–H4; formed O1–H4, C2–Cl3; barrier 21.6 kcal/mol

O=C(O)C1=CC(=O)[NH:2][C:1]1=O.[ClH:3] → O=C(O)/C(=C/C(=O)[NH2:2])[C:1](=O)[Cl:3] (two become one): broken C1–N2, Cl3–H4; formed C1–Cl3, N2–H4; barrier 34.0 kcal/mol

O=C1C=C([C:1](=O)[OH:2])C(=O)N1.[ClH:3] → O=C1C=C([C:1](=O)[Cl:3])C(=O)N1.[OH2:2] (exchange): broken C1–O2, Cl3–H4; formed C1–Cl3, O2–H4; barrier 38.0 kcal/mol

O=C1NC(=O)[C:2](C(=O)O)=[CH:1]1.[ClH:3] → O=C1NC(=O)[C@@H:2](C(=O)O)[C@@H:1]1[Cl:3] (addition): broken Cl3–H4; formed C1–Cl3, C2–H4; barrier 49.7 kcal/mol